Easiest reactions found, calculated (gas phase, electronic energies; products apart; closed-shell steps only; from a machine-learned potential)

**N#CC1CCO1**
1. C=CC#N.C=O; Ea = 56.9 ± 2.0 kcal/mol, ΔE +6.9 ± 0.4 kcal/mol
2. C=C.N#CC=O; Ea = 66.7 ± 0.4 kcal/mol, ΔE +12.6 ± 0.4 kcal/mol
3. N=C=CCC=O; Ea = 86.8 ± 0.4 kcal/mol, ΔE +2.4 ± 0.4 kcal/mol
4. C=CC(O)C#N; Ea = 91.2 ± 0.4 kcal/mol, ΔE -9.6 ± 0.4 kcal/mol

**CCN(C=S)CP(C)S**
1. CCN1CP(C)SC1S; Ea = 34.5 ± 0.6 kcal/mol, ΔE +2.6 ± 0.6 kcal/mol
2. CC[NH+]1CP(C)SC1[S-]; Ea = 38.1 ± 0.7 kcal/mol, ΔE +19.1 ± 0.6 kcal/mol
3. C=C.CP(S)C/N=C/S; Ea = 60.7 ± 0.7 kcal/mol, ΔE +34.2 ± 0.6 kcal/mol
4. CCN(C=S)/C=P/C.S; Ea = 68.9 ± 0.6 kcal/mol, ΔE +31.7 ± 0.6 kcal/mol
5. C.CCN(C=S)CP=S; Ea = 80.2 ± 0.7 kcal/mol, ΔE +19.1 ± 0.6 kcal/mol
6. C=C.CP(S)CNC=S; Ea = 85.8 ± 0.6 kcal/mol, ΔE +23.7 ± 0.6 kcal/mol

**COC(O)CNC(C)=O**
1. CO[C@H]1CN[C@](C)(O)O1; Ea = 41.0 ± 0.6 kcal/mol, ΔE +12.4 ± 0.6 kcal/mol
2. CO[C@H]1CN[C@@](C)(O)O1; Ea = 45.1 ± 0.6 kcal/mol, ΔE +12.5 ± 0.7 kcal/mol
3. COC(O)C/N=C(\C)O; Ea = 48.2 ± 0.6 kcal/mol, ΔE +14.4 ± 0.6 kcal/mol
4. CC(=O)NCC=O.CO; Ea = 50.7 ± 0.6 kcal/mol, ΔE +17.2 ± 0.6 kcal/mol
5. COC(CN)OC(C)=O; Ea = 53.0 ± 0.6 kcal/mol, ΔE +7.3 ± 0.6 kcal/mol
6. C=C(O)NCC(O)OC; Ea = 70.5 ± 0.6 kcal/mol, ΔE +25.7 ± 0.6 kcal/mol
7. CO/C=C\NC(C)=O.O; Ea = 71.2 ± 0.6 kcal/mol, ΔE +19.4 ± 0.6 kcal/mol
8. C.COC(O)CN=C=O; Ea = 89.0 ± 0.6 kcal/mol, ΔE +18.3 ± 0.6 kcal/mol

**CC(O)=C=C(N)C(=N)O**
1. C/C(O)=C/C(=[NH2+])C(=N)[O-]; Ea = 21.4 ± 0.6 kcal/mol, ΔE -1.8 ± 0.6 kcal/mol
2. CC([O-])=C=C([NH3+])C(=N)O; Ea = 34.6 ± 0.6 kcal/mol, ΔE +27.6 ± 0.6 kcal/mol
3. CC(O)=C=C(N)C(N)=O; Ea = 38.5 ± 0.7 kcal/mol, ΔE -12.8 ± 0.6 kcal/mol
4. CC#CC(=N)C(=N)O.O; Ea = 57.5 ± 0.7 kcal/mol, ΔE +15.4 ± 0.6 kcal/mol
5. CC(O)=C=C(N)C#N.O; Ea = 71.3 ± 0.6 kcal/mol, ΔE +14.6 ± 0.6 kcal/mol